Isomers, calculated energies in kcal/mol (gas phase, electronic energies; best shapes found; ±0.6 kcal/mol)

C#CC1=C(S)CCC1  0.0
SC1=C2CCC2=CC1  9.9
C#C/C(C=C)=C(/C)S  16.0
C=C=C(C=C)C(=C)S  21.4
C#CC1(C(C)=S)CC1  22.8
C#CC1(C(=C)S)CC1  30.1
C=C(S)[C@@]12C[C@@H]1C2=C  38.5